Isomers by computed energy, kcal/mol (electronic energies, gas phase; best shapes found; machine-learned potential, ±0.6 kcal/mol)

isomer,energy
CC1(C=O)CCBO1,0.0
O=CC1(O)CBCC1,32.9
CC1(O)CCBC1=O,40.2
CC1(O)CC[BH-]1C#[O+],43.7
CC12CC[BH-]3[O+]1C32O,47.7
BC(=O)C(C)(O)C=C,62.8

isomer,energy
C[C@H]1NC=C[C@]1(C)[SiH3],0.0
C=CC(C)([SiH3])CC=N,11.8
C=CC(C)([SiH3])/C=C\N,12.9

isomer,energy
CC(C)NCC#N,0.0
CN=C=NC(C)C,10.6
CC(C)NC1=NC1,28.9
CC(C)NC1=CN1,67.2

isomer,energy
C/C=C(\O)C[Si](=O)F,0.0
CCC(=O)[Si]1(F)CO1,19.2
C/C=C(\O)[Si]1(F)CO1,19.9
OC[Si](O)(F)C1=CC1,21.0
C/C=C(\O)[SiH](F)C=O,31.2